Computed reactions, easiest found (gas phase, electronic energies; products apart)

**C[C@H]1CC[C@]2(N)OCN12**

| product | barrier (kcal/mol) | reaction energy (kcal/mol) | kind |
|---|---|---|---|
| C=O.CC1CCC(N)=N1 | 26.1 ± 0.7 | -0.8 ± 0.7 | retro-[2+2] cycloaddition |
| C=NC(C)CCC(N)=O | 34.5 ± 0.6 | -19.6 ± 0.6 |  |
| C=O.CC1CCC(=N)N1 | 55.4 ± 0.7 | 0.9 ± 0.6 | loss of formaldehyde |
| C=CCCC1(N)NCO1 | 74.5 ± 0.7 | 16.1 ± 0.7 |  |

---

**C=C1NC1OC**

| product | barrier (kcal/mol) | reaction energy (kcal/mol) | kind |
|---|---|---|---|
| COC1CC1=N | 29.5 ± 2.0 | -2.0 ± 0.4 | [1,3] shift of a group |
| COC1N=C1C | 55.6 ± 0.4 | -11.4 ± 0.4 |  |
| C=C1C=N1.CO | 56.9 ± 0.4 | 24.7 ± 0.4 | loss of methanol |
| CCC(=N)C=O | 59.2 ± 2.0 | -47.4 ± 0.4 |  |
| CO[C@H]1[C@@H]2CN21 | 66.1 ± 0.5 | 4.5 ± 0.4 |  |
| C#CC(N)OC | 84.6 ± 0.4 | -7.8 ± 0.4 |  |

---

**CN(O)C1=CC1(S)Cl**

| product | barrier (kcal/mol) | reaction energy (kcal/mol) | kind |
|---|---|---|---|
| CN(O)C1=CC1=S.Cl | 7.3 ± 0.6 | 0.4 ± 0.6 | loss of hydrogen chloride |
| CN(O)[C@]12C[C@]1(Cl)S2 | 46.2 ± 0.6 | -2.2 ± 0.6 |  |